Retro-[2+2] cycloaddition, calculated (gas phase, no zero-point energy; products apart, ions in contact; closed-shell steps only; machine-learned potential)

barrier, reaction energy in kcal/mol
CCN(C)C1(O)OCN1C → C=O.CCN(C)/C(O)=N/C: 26 ± 1, +3 ± 1
C=C[CH+]C1CCC1 → C=C.C=C[CH+]C=C: 28 ± 1, +19 ± 1
C=C[C@@H]1N=N[C@@H]1NO → C=C/C=C\NO.N#N: 29 ± 2, -62 ± 1
CC1(C#CN=S)C=NO1 → C#N.CC(=O)C#CN=S: 39 ± 2, -41 ± 2
CO[C@@]1(P)ON[C@H]1C → CC=N.COC(=O)P: 42 ± 2, -48 ± 1
C=CC1(C(C)=O)CCO1 → C=CC(=C)C(C)=O.C=O: 49 ± 2, +11 ± 1
C=CCC1(F)CCO1 → C=C.C=CCC(=O)F: 61 ± 1, 0 ± 1
C=C1[C@@H](C)N(C)[C@H]1O → C/C=N/C.C=C=CO: 61 ± 1, +31 ± 1
C[C@]1(S)C[C@H](N)C1 → C=C(C)S.C=CN: 61 ± 2, +18 ± 1
CC(C)[C@@H]1C(=O)N2C[C@@H]12 → C1=NC1.CC(C)C=C=O: 64 ± 1, +38 ± 1
COC1(Cl)CCC1=N → C=C(Cl)OC.C=C=N: 68 ± 1, +30 ± 1
O=CCC(=O)OC(=O)CC1CCC1 → C=C.C=CCC(=O)OC(=O)CC=O: 69 ± 2, +25 ± 1